Lowest calculated barriers found (gas phase, electronic energies; relative to separate molecules; products apart, ions in contact; machine-learned potential)

{"reactant": "C=NB(CC)/C(C)=C\\C", "reactions_kcal_mol": [{"product": "C#N.C/C=C(/C)BCC", "barrier": 48.1, "reaction_energy": 35.7, "error": 0.6, "type": "loss of hydrogen cyanide"}, {"product": "C=CC1(C)B(CC)N1C", "barrier": 49.9, "reaction_energy": 20.0, "error": 0.6}, {"product": "C=CC1(C)CNB1CC", "barrier": 76.8, "reaction_energy": -0.8, "error": 0.7}, {"product": "C/C=C(/C)B1CCCN1", "barrier": 88.1, "reaction_energy": -26.0, "error": 0.6}]}

---

{"reactant": "C=C(O)[C@@H](Br)[C@H]1N[C@H]1C", "reactions_kcal_mol": [{"product": "C=C(O)/C=C\\[NH+]=C\\C.[Br-]", "barrier": 49.0, "reaction_energy": -6.0, "error": 0.6, "type": "loss of bromide"}, {"product": "C/C(O)=C/Br.CC1C=N1", "barrier": 58.4, "reaction_energy": 30.6, "error": 0.7}, {"product": "CC(=O)[C@@H](Br)[C@H]1N[C@H]1C", "barrier": 65.1, "reaction_energy": -11.1, "error": 0.6, "type": "[1,3] hydrogen shift"}, {"product": "C=C(O)C(Br)/C=N\\CC", "barrier": 70.3, "reaction_energy": -5.1, "error": 0.6}, {"product": "C=C[C@H](N)[C@H](Br)C(=C)O", "barrier": 74.9, "reaction_energy": -5.9, "error": 0.6}, {"product": "C=C=C(Br)[C@H]1N[C@H]1C.O", "barrier": 91.4, "reaction_energy": 30.9, "error": 0.6, "type": "loss of water"}, {"product": "C=C=O.C[C@@H]1N[C@@H]1CBr", "barrier": 96.2, "reaction_energy": 16.8, "error": 0.6, "type": "loss of ketene"}]}

---

{"reactant": "C#C/C(O)=N\\O.OCN=S", "reactions_kcal_mol": [{"product": "O/C=N\\S/C=C/C(O)=N\\O", "barrier": 13.0, "reaction_energy": -69.8, "error": 2.1, "type": "addition"}, {"product": "C=C(S/N=C/O)/C(O)=N\\O", "barrier": 16.3, "reaction_energy": -64.4, "error": 2.1, "type": "addition"}, {"product": "C#CC(=O)N(O)N(S)CO", "barrier": 27.0, "reaction_energy": -20.5, "error": 2.1, "type": "addition"}]}